Easiest reactions found, calculated (electronic energies, gas phase; relative to separate molecules; products apart, ions in contact; closed-shell steps only; from a machine-learned potential)

reaction, reaction energy, barrier (kJ/mol)
C/N=C(\NC)C(C)CS>>C.C=NC(=N)C(C)CS,43 ± 3,318 ± 3
CC1=NOC1(C)N>>C/C(N)=C(/C)N=O,-2 ± 2,99 ± 2
CC1=NOC1(C)N>>CC(=N)C(C)N=O,44 ± 2,255 ± 2
C/C(SN)=C(\O)C(C)(C)F>>CC1=C([O-])C(C)(C)[S+]1N.F,110 ± 3,165 ± 3
C/C(SN)=C(\O)C(C)(C)F>>C.CC(C)(F)C([O-])=C=[S+]N,180 ± 3,314 ± 3
C/C(SN)=C(\O)C(C)(C)F>>CC(=S=N)C(O)C(C)(C)F,85 ± 3,337 ± 3
C/C(SN)=C(\O)C(C)(C)F>>CC(=C=O)SN.CC(C)F,74 ± 3,413 ± 3
C=C([BH2-]C1C=[NH+]C(=N)C1)C#CO>>CC([BH2-]C1C=NC(=N)C1)=C=C=[OH+],62 ± 4,125 ± 4
C=C=C(C)C(O)=S>>C=C=C(C)C(=O)S,-10 ± 2,121 ± 2
C=C=C(C)C(O)=S>>CC#CC.O=C=S,-37 ± 2,160 ± 2
C=C=C(C)C(O)=S>>C#C/C(C)=C(/O)S,67 ± 2,176 ± 2
C=C=C(C)C(O)=S>>C=CC1(C)SC1=O,-22 ± 2,202 ± 9
CCC1(O)CCCO1>>CCC(=O)CCCO,15 ± 1,171 ± 1
CCC1(O)CCCO1>>CCC1=CCCO1.O,77 ± 1,258 ± 1
CCC1(O)CCCO1>>C/C=C(/O)CCCO,68 ± 1,286 ± 1
CCC1(O)CCCO1>>CCCOC(=O)CC,-32 ± 1,330 ± 1
CCC1(O)CCCO1>>CC/C(O)=C/CCO,53 ± 1,338 ± 1
CCC1(O)CCCO1>>CC.O=C1CCCO1,6 ± 1,350 ± 1
C=C(Cl)CO.CN/N=C/CS>>C/N=N\[C@@H](CS)[C@@](C)(Cl)CO,-78 ± 3,173 ± 3
C=C(Cl)CO.CN/N=C/CS>>CN[N+](/C=C\S)=C(/C)CO.[Cl-],-46 ± 3,174 ± 3
C=C(Cl)CO.CN/N=C/CS>>CN/N=C/CSC(C)(Cl)CO,-99 ± 3,202 ± 9
C=C(Cl)CO.CN/N=C/CS>>CN(CC(Cl)CO)/N=C/CS,-91 ± 3,206 ± 3
CC1CCC(F)=C1O>>CC1CCC1=C=O.F,123 ± 2,277 ± 2
CC1CCC(F)=C1O>>C=C(F)[C@@]1(O)C[C@@H]1C,104 ± 2,328 ± 9
CC1CCC(F)=C1O>>C.OC1=CCC=C1F,75 ± 2,348 ± 2
CC1CCC(F)=C1O>>CCCCC(F)=C=O,103 ± 2,385 ± 2
CC1CCC(F)=C1O>>C[C@@H]1[C@@H]2C[C@H](F)[C@]12O,125 ± 2,391 ± 2
COC(C)(CCCCl)SN>>C/[O+]=C(/C)CCCCl.N[S-],233 ± 9,248 ± 9
COC(C)(CCCCl)SN>>CO/C(C)=C\CCCl.NS,106 ± 3,254 ± 3
COC(C)(CCCCl)SN>>C=C(CCCCl)OC.NS,92 ± 3,261 ± 3
COC(C)(CCCCl)SN>>C=C(CCCCl)SN.CO,77 ± 3,274 ± 3
COC(C)(CCCCl)SN>>C=O.CC(CCCCl)SN,53 ± 3,350 ± 9
COC(C)(CCCCl)SN>>C=CC(C)(OC)SN.CCl,120 ± 3,420 ± 9
CC1CN1CCN=O>>CC1C/[N+]1=C/CN[O-],120 ± 9,192 ± 2
CC1CN1CCN=O>>CC1CN1C/C=N/O,-65 ± 2,269 ± 2
CC1CN1CCN=O>>CCC/N=C/CN=O,-59 ± 2,274 ± 9
CC1CN1CCN=O>>C=CCNCCN=O,-20 ± 2,298 ± 2
CC1(F)NCN1>>CC1=NCN1.F,49 ± 2,129 ± 2
CC1(F)NCN1>>C=N.CC(=N)F,27 ± 2,205 ± 2
CC1(F)NCN1>>C=C(F)NCN,0 ± 2,306 ± 2
C/C(=C/O)CS.ONC#CCl>>CC(C=O)(CS)C(Cl)=C=N.O,-303 ± 3,78 ± 3
C/C(=C/O)CS.ONC#CCl>>C[C@@H](CS)[C@H](O)C(Cl)=C=NO,-186 ± 3,92 ± 3
C/C(=C/O)CS.ONC#CCl>>CC(CS)(C1=[C-][NH+]1O)C(O)Cl,12 ± 3,119 ± 3
C/C(=C/O)CS.ONC#CCl>>C[C@@H](CS)[C@H](O)ONC#CCl,-93 ± 3,175 ± 3